Calculated barriers (gas phase, electronic energies; relative to separate molecules; closed-shell steps only)

C=C=C=C(CN)C(C)(O)NO
* C=C=C=C(CN)C(C)=O.NO, barrier 45.0 ± 0.8 kcal/mol
* C.C=C=C=C(CN)C(=O)NO, barrier 93.8 ± 0.8 kcal/mol

* * *

CSCSC.N=C1CC=CN1
* CSCSCC1[CH-][NH2+]C(=N)C1, barrier 90.6 ± 0.8 kcal/mol

* * *

CC/C(CCN)=C(\C)Br
* C=C(CC)C(C)Br.C=N, barrier 53.9 ± 0.6 kcal/mol
* C=C/C(CC)=C(/C)Br.N, barrier 64.3 ± 0.6 kcal/mol
* CC[C@@]1([C@@H](C)Br)CCN1, barrier 72.5 ± 0.6 kcal/mol
* C.C=C(Br)C(=C)CCN, barrier 81.2 ± 2.1 kcal/mol

* * *

CC(C)(F)OC#CN
* C=C(C)F.NC=C=O, barrier 38.8 ± 0.6 kcal/mol
* C=C(C)OC#CN.F, barrier 59.7 ± 0.6 kcal/mol
* CC(C)(F)C([O-])=C=[NH2+], barrier 64.6 ± 0.6 kcal/mol
* CC(C)(F)O[C]C=N, barrier 72.5 ± 0.6 kcal/mol

* * *

C/C=C(\C)B(N)N
* C/C=C(\C)[B-](=N)[NH3+], barrier 57.1 ± 0.5 kcal/mol
* CCC1(C)NB1N, barrier 77.4 ± 0.5 kcal/mol

* * *

C=C(C)/C=N/NC(=C)CN
* C=C(C)C#N.CC(=N)CN, barrier 40.3 ± 0.8 kcal/mol
* C=C(C)/C=N/N=C(/C)CN, barrier 65.0 ± 0.7 kcal/mol
* C=C(C)C#N.C=C(N)CN, barrier 71.3 ± 0.7 kcal/mol

* * *

CC(F)ON(C)C(C)(C)O
* CC(C)=O.CNOC(C)F, barrier 42.1 ± 0.7 kcal/mol
* C=CON(C)C(C)(C)O.F, barrier 44.1 ± 0.7 kcal/mol
* C=NC(C)(C)O.CC(O)F, barrier 58.7 ± 0.7 kcal/mol
* CC(=O)F.CNC(C)(C)O, barrier 69.2 ± 0.7 kcal/mol
* C=C(C)N(C)OC(C)F.O, barrier 70.7 ± 0.7 kcal/mol
* C=CF.CN(O)C(C)(C)O, barrier 74.6 ± 0.7 kcal/mol

* * *

CNN/C(=C/CN)NC
* C=N.CNC(=N)CCN, barrier 41.8 ± 0.8 kcal/mol
* CN[N-]/C(=C/CN)[NH2+]C, barrier 48.0 ± 0.6 kcal/mol